[R]C=O with hydroxyborane (addition): computed barriers against R (electronic energies, gas phase; relative to separate molecules; lowest routes found; ±0.5 kcal/mol)

R = trifluoromethoxy: BO.O=COC(F)(F)F → OBOCOC(F)(F)F

| R | barrier relative to R = H (kcal/mol) | reaction energy (kcal/mol) |
|---|---|---|
| cyclobutyl | -4.1 | -54.1 |
| allyl | -3.3 | -54.5 |
| chloromethyl | -3.0 | -56.7 |
| 4-cyanophenyl | -2.3 | -52.0 |
| tert-butyl | -2.2 | -53.2 |
| 4-chlorophenyl | -1.2 | -49.2 |
| ethynyl | -0.7 | -55.3 |
| carbamoyl | -0.1 | -56.1 |
| H | 0.0 | -57.9 |
| difluoromethyl | 0.5 | -58.6 |
| 4-pyridyl | 0.5 | -52.2 |
| propargyl | 1.3 | -55.8 |
| hydroxy | 3.0 | -37.4 |
| chloro | 3.2 | -47.7 |
| phenoxy | 3.2 | -41.7 |
| dihydroxyboryl | 3.9 | -58.1 |
| trifluoromethoxy | 7.0 | -45.0 |
(R = H: 14.7 kcal/mol)